Lowest calculated barriers found (gas phase, electronic energies; relative to separate molecules; closed-shell steps only; ±3 kJ/mol)

From COCCS.N=CON=C=S
→ COCCSC(=S)NOC=N: barrier 187 kJ/mol   ΔE = -112 kJ/mol  (addition)